Calculated relative energies of isomers, eV (gas phase, no zero-point energy; best shapes found; from a machine-learned potential)

| isomer | energy |
|---|---|
| N=C=C1CC(=N)N(CS)C1 | 0.00 |
| N#CCC(=C=N)CNCS | 0.46 ± 0.03 |
| N#CCC(=C=N)C[NH2+]C[S-] | 1.40 ± 0.03 |

---

| isomer | energy |
|---|---|
| ClC1CCNC=N1 | 0.00 |
| ClCC1CNC=N1 | 0.14 ± 0.02 |
| ClC1N=CCCN1 | 0.35 ± 0.02 |
| C=N/C=N\C(C)Cl | 1.08 ± 0.02 |

---

| isomer | energy |
|---|---|
| CC/C(=C/NC)C(C)=S | 0.00 |
| CC/C(C=N)=C(\C)SC | 0.23 ± 0.03 |
| CCC(/C=N/C)=C(\C)S | 0.32 ± 0.03 |

---

| isomer | energy |
|---|---|
| CC1=NO[C@@](C)(CCl)[C@@H]1C | 0.00 |
| C[C@H]([C@H]1C=N1)[C@@](C)(O)CCl | 0.78 ± 0.03 |
| C[C@@H]1[C@H]2CN2O[C@@]1(C)CCl | 1.32 ± 0.03 |

---

| isomer | energy |
|---|---|
| CC(=O)CC(=O)CCC(=O)c1ccco1 | 0.00 |
| CC(=O)/C=C1\CCC(O)(c2ccco2)O1 | 0.19 ± 0.03 |
| C/C(O)=C\C(=O)CCC(=O)c1ccco1 | 0.26 ± 0.03 |
| CC(=O)/C=C(\O)CCC(=O)c1ccco1 | 0.36 ± 0.03 |
| CC(=O)CC1=CCC(=O)C2(CC=CO2)O1 | 0.65 ± 0.03 |

---

| isomer | energy |
|---|---|
| C=C(F)N1[C@@H]2C(=O)C[C@@H]21 | 0.00 |
| C=C(F)[N+]1=C=C([O-])CC1 | 0.10 ± 0.03 |
| C=C(F)[N+]#C/C([O-])=C\C | 0.92 ± 0.03 |

---

| isomer | energy |
|---|---|
| NC1=CC(O)OP(Br)C1=S | 0.00 |
| N/C(C=S)=C\P(Br)OC=O | 0.03 ± 0.03 |
| N=C(C=S)[C@@H]1[C@@H](O)OP1Br | 0.84 ± 0.03 |
| NC(=C=S)[C@@H]1[C@@H](O)OP1Br | 1.32 ± 0.03 |

---

| isomer | energy |
|---|---|
| O=C1C=C(F)CN1 | 0.00 |
| NCC#CC(=O)F | 1.53 ± 0.02 |
| NCC(F)=C=C=O | 1.84 ± 0.02 |
| O=C=CC1(F)CN1 | 1.95 ± 0.02 |
| OC1=C=C(F)CN1 | 2.24 ± 0.02 |
| NC(=O)C1=C(F)C1 | 2.25 ± 0.02 |

---

| isomer | energy |
|---|---|
| O=C(CCC(=O)C(F)(F)F)c1cccs1 | 0.00 |
| O=C(C/C=C(\O)c1cccs1)C(F)(F)F | 0.50 ± 0.05 |
| O=C(C/C=C(/O)c1cccs1)C(F)(F)F | 0.65 ± 0.05 |
| O=C1CC=C(C(F)(F)F)O[C@@H]2C=CS[C@@H]12 | 1.10 ± 0.05 |
| O=C(C=C=CC=S)CCC(=O)C(F)(F)F | 2.14 ± 0.05 |

---

| isomer | energy |
|---|---|
| O=C(CCO)CCc1ccco1 | 0.00 |
| C#CCC(=O)CCC(=O)CCO | 1.10 ± 0.02 |
| C#CCC1=CCC(O)(CCO)O1 | 1.45 ± 0.02 |
| C#CCC1(O)CC=C(CCO)O1 | 1.46 ± 0.02 |
| C#CC/C(O)=C/CC(=O)CCO | 1.55 ± 0.02 |
| O=C(CCO)CCC1C=C=CO1 | 3.11 ± 0.02 |